Calculated relative energies of isomers, kJ/mol (gas phase, electronic energies; best shapes found; machine-learned potential)

isomer,energy
COCc1ccc(-c2cccs2)s1,0
COCC(=S)C=C=Cc1cccs1,197 ± 4
COCC(=S)CC#Cc1cccs1,207 ± 4

---

isomer,energy
CC1=CC(O)CC1,0
C[C@@H]1C(C=O)[C@H]1C,52 ± 1
C[C@@H]1[C@H](C)[C@H]1C=O,53 ± 1
C=CC(C)/C=C/O,83 ± 1